Computed reactant, transition state and product (electronic energies, gas phase; from a machine-learned potential, ±0.6 kcal/mol)

CCSCC(C)(O)CC → CCC(C)=O.[CH2-][SH+]CC

Start (Å)
C 3.4 -1.6 0.5
C 2.1 -1.4 1.4
S 1.5 0.3 1.2
C 0.7 0.2 -0.4
C -0.8 0.2 -0.4
C -1.4 -0.1 -1.7
O -1.3 -0.8 0.5
C -1.3 1.6 0.1
C -2.8 1.8 0.2
H 4.2 -0.9 0.8
H 3.2 -1.5 -0.5
H 3.8 -2.6 0.7
H 1.3 -2.1 1.1
H 2.4 -1.5 2.4
H 1.0 -0.7 -0.9
H 1.1 1.0 -1.0
H -1.1 0.6 -2.5
H -1.0 -1.1 -2.0
H -2.5 -0.2 -1.7
H -0.8 -0.6 1.4
H -0.9 2.4 -0.6
H -0.9 1.8 1.1
H -3.3 1.7 -0.8
H -3.2 1.0 0.8
H -3.1 2.7 0.6

Saddle point (Å), 64 kcal/mol above the start
C 3.7 -1.5 0.6
C 2.3 -1.6 1.1
S 1.4 -0.1 1.0
C 1.0 0.3 -0.6
C -1.4 0.2 -0.2
C -1.7 -0.3 -1.6
O -1.4 -0.6 0.7
C -1.6 1.7 0.1
C -3.1 2.0 0.3
H 4.3 -0.8 1.1
H 3.7 -1.3 -0.5
H 4.2 -2.5 0.7
H 1.7 -2.4 0.6
H 2.3 -1.9 2.2
H 0.9 -0.6 -1.3
H 1.6 1.1 -1.0
H -1.3 0.4 -2.4
H -1.3 -1.3 -1.8
H -2.8 -0.3 -1.8
H 0.2 -0.6 1.4
H -1.2 2.3 -0.8
H -1.0 1.9 1.0
H -3.7 1.7 -0.6
H -3.4 1.3 1.1
H -3.2 3.0 0.6

Product (Å), +63 kcal/mol from the start
C 4.0 -1.5 0.6
C 2.5 -1.6 1.1
S 1.7 0.0 0.8
C 1.3 0.3 -0.8
C -1.7 0.1 -0.2
C -2.0 -0.3 -1.6
O -1.4 -0.7 0.7
C -1.8 1.6 0.2
C -3.3 1.9 0.4
H 4.5 -0.7 1.2
H 4.0 -1.2 -0.5
H 4.5 -2.4 0.7
H 2.0 -2.3 0.6
H 2.5 -1.7 2.2
H 1.0 -0.5 -1.4
H 2.0 1.1 -1.2
H -1.4 0.3 -2.3
H -1.7 -1.3 -1.7
H -3.0 -0.2 -1.8
H 0.5 -0.4 1.3
H -1.4 2.2 -0.6
H -1.3 1.8 1.1
H -3.9 1.7 -0.5
H -3.7 1.3 1.2
H -3.4 2.9 0.6

Bond lengths, start to saddle to product (Å; atoms in order): C4–C5 1.53, 2.41, 3.05; O7–H20 0.97, 1.74, 2.07; S3–H20 2.48, 1.38, 1.35


CCCC(C=C=S)CC → CC[C@@H]1C=C(S)[C@H](C)C1

Start (Å)
C -1.3 1.9 2.3
C -1.3 0.8 1.3
C 0.1 0.5 0.8
C 0.2 -0.6 -0.3
C -0.5 -0.3 -1.6
C -0.8 1.0 -2.0
S -1.1 2.4 -2.4
C 1.6 -1.0 -0.5
C 1.8 -2.2 -1.5
H -2.4 2.1 2.7
H -0.9 2.8 2.0
H -0.8 1.6 3.2
H -2.0 1.1 0.4
H -1.8 -0.1 1.7
H 0.5 1.4 0.3
H 0.7 0.2 1.6
H -0.4 -1.5 0.1
H -0.8 -1.1 -2.3
H 2.1 -1.3 0.4
H 2.1 -0.1 -0.9
H 1.2 -3.1 -1.1
H 1.4 -2.0 -2.5
H 2.8 -2.5 -1.6

Saddle point (Å), 50 kcal/mol above the start
C -1.6 2.1 1.6
C -1.3 0.8 0.9
C 0.0 0.1 1.1
C 0.2 -0.8 -0.1
C -0.3 0.0 -1.3
C -1.1 1.1 -1.0
S -2.2 2.1 -1.8
C 1.7 -1.2 -0.3
C 1.9 -2.2 -1.5
H -2.3 2.7 1.0
H -0.7 2.7 1.8
H -2.1 1.8 2.6
H -0.5 1.7 -0.2
H -2.1 0.2 0.8
H 0.8 0.8 1.3
H -0.1 -0.5 2.0
H -0.4 -1.7 -0.0
H -0.3 -0.4 -2.3
H 2.0 -1.8 0.6
H 2.3 -0.4 -0.4
H 1.2 -3.1 -1.4
H 1.7 -1.7 -2.4
H 2.9 -2.5 -1.5

Product (Å), -20 kcal/mol from the start
C -1.5 2.0 1.6
C -1.4 0.8 0.8
C -0.3 -0.2 1.2
C 0.2 -0.9 -0.1
C -0.2 0.1 -1.2
C -1.0 1.1 -0.7
S -1.8 2.4 -1.5
C 1.6 -1.3 -0.1
C 2.1 -2.1 -1.3
H -2.3 2.7 1.3
H -0.5 2.5 1.6
H -1.7 1.7 2.7
H -1.3 2.1 -2.7
H -2.4 0.3 0.8
H 0.5 0.3 1.6
H -0.7 -0.9 1.9
H -0.4 -1.8 -0.3
H 0.2 0.1 -2.2
H 1.8 -1.9 0.8
H 2.2 -0.4 0.1
H 1.5 -3.0 -1.4
H 2.0 -1.5 -2.2
H 3.2 -2.3 -1.2

Bond lengths, start to saddle to product (Å; atoms in order): C2–H13 1.09, 1.57, 3.73; C2–C6 3.27, 1.89, 1.51; S7–H13 3.22, 2.32, 1.34